Calculated reactions, lowest barriers found (electronic energies, gas phase; reactants and products apart; closed-shell steps only)

reaction, barrier, reaction energy (kJ/mol)
CCCC(=O)O.P>>CCCC(O)(O)P,236 ± 2,28 ± 2
CCCC(=O)O.P>>CCCC(=O)P.O,272 ± 2,47 ± 2
CCCC(=O)O.P>>CCCC(O)OP,286 ± 2,-2 ± 2
CCCC(=O)O.P>>CCCC=O.OP,312 ± 2,51 ± 2
C=CC(C)(C)/C(Br)=C/C>>C=C[C@]1(Br)[C@H](C)C1(C)C,241 ± 3,31 ± 3
C=CC(C)(C)/C(Br)=C/C>>C[C@H]1C[C@H]2C(C)(C)[C@@]12Br,244 ± 3,47 ± 3
C=CC(C)(C)/C(Br)=C/C>>C#C.CCC(Br)=C(C)C,296 ± 3,157 ± 3
C=CC(C)(C)/C(Br)=C/C>>CC1=C(Br)C(C)(C)C1C,387 ± 3,-10 ± 3
C/C=N/C(C)(F)NC>>C/C=N/C(C)=N/C.F,127 ± 2,65 ± 2
C/C=N/C(C)(F)NC>>C=N.CC/N=C(/C)F,185 ± 2,88 ± 2
C/C=N/C(C)(F)NC>>C=CNC(C)(F)NC,300 ± 2,20 ± 2
C/C=N/C(C)(F)NC>>C/C=N/C(C)=N.CF,370 ± 2,84 ± 2
C/C=C(/CCO)C(C)=S>>C=C/C(CCO)=C(/C)S,118 ± 3,14 ± 3
C/C=C(/CCO)C(C)=S>>C/C=C1/CCOC1(C)S,121 ± 3,-37 ± 3
C/C=C(/CCO)C(C)=S>>C=CO.CC=C=C(C)S,276 ± 3,152 ± 3
C/C=C(/CCO)C(C)=S>>C=C/C(=C/C)C(C)=S.O,296 ± 3,41 ± 3
C/C=C(/CCO)C(C)=S>>CCC1(C(C)=S)CCO1,310 ± 3,24 ± 3
Br.CN(C)CC(=O)O>>CN(C)CC(O)(O)Br,90 ± 2,9 ± 2
Br.CCC(=O)O>>CCC(O)(O)Br,84 ± 2,19 ± 2
Br.CCC(=O)O>>CCC(=O)Br.O,109 ± 2,31 ± 2
Br.CCC(=O)O>>CC.O=C(O)Br,306 ± 2,38 ± 2
C[C@H](F)[C@@H](C)[C@]1(Cl)CC1(C)C>>C=C[C@@H](C)[C@]1(Cl)CC1(C)C.F,267 ± 3,71 ± 3
C[C@H](F)[C@@H](C)[C@]1(Cl)CC1(C)C>>C/C(=C(/Cl)C(C)(C)C)C(C)F,321 ± 9,-2 ± 3
C=CCC(=O)O.N>>C=CCC(N)(O)O,157 ± 2,11 ± 2
C=CCC(=O)O.N>>C=CCC(N)=O.O,186 ± 2,-4 ± 2
C=CCC(=O)O.N>>CC(N)CC(=O)O,217 ± 2,-82 ± 2
C=CCC(=O)O.N>>NCCCC(=O)O,230 ± 2,-69 ± 2